Calculated reaction path (gas phase, electronic energies; from a machine-learned potential, ±0.03 eV)

CC#C/C=N/CC(=O)O → C=NCC#CC.O=C=O (loss of carbon dioxide)

Reactant (Å):
C -0.31 -0.03 -0.77
N -0.85 -0.28 0.35
C -2.00 -1.16 0.34
C 0.83 0.82 -0.87
C 1.80 1.53 -1.02
C 2.97 2.39 -1.17
C -1.99 -2.07 1.57
O -2.72 -3.02 1.68
O -1.12 -1.72 2.51
H -0.69 -0.45 -1.70
H -2.08 -1.79 -0.55
H -2.91 -0.56 0.42
H 2.81 3.12 -1.96
H 3.18 2.91 -0.24
H 3.84 1.80 -1.44
H -0.64 -0.94 2.18

Transition state (Å), 2.45 eV above it:
C -0.19 -0.30 -0.52
N -1.44 0.10 -0.18
C -2.37 -0.85 -0.17
C 0.89 0.65 -0.51
C 1.83 1.40 -0.49
C 2.96 2.33 -0.47
C -1.88 -1.87 1.33
O -2.86 -2.29 1.85
O -0.65 -1.94 1.40
H -0.10 -1.10 -1.26
H -2.29 -1.68 -0.88
H -3.36 -0.54 0.10
H 2.81 3.12 -1.21
H 3.05 2.80 0.51
H 3.88 1.81 -0.70
H -0.16 -1.07 0.53

Product (Å), at -0.18 eV:
C 0.12 -1.24 -0.67
N -1.20 -1.05 -0.05
C -2.20 -1.15 -0.82
C 0.89 0.00 -0.61
C 1.52 1.03 -0.56
C 2.28 2.27 -0.50
C -1.36 -0.38 2.66
O -2.46 -0.02 2.53
O -0.27 -0.73 2.86
H 0.03 -1.57 -1.71
H -2.12 -1.37 -1.88
H -3.19 -1.01 -0.40
H 1.89 3.01 -1.20
H 2.24 2.70 0.50
H 3.33 2.09 -0.75
H 0.63 -2.01 -0.11

Bond lengths, start to saddle to product (Å; atoms in order): C3–C7 1.52, 1.88, 3.66; O9–H16 0.97, 1.33, 3.36; C1–H16 3.11, 1.30, 1.09